Isomers by computed energy, kcal/mol (electronic energies, gas phase; best shapes found; from a machine-learned potential, ±0.5 kcal/mol)

N=C(Cl)C(=O)NO  0.0
N=C(O)/C(Cl)=N/O  4.1
N=C1OC1(Cl)NO  41.1